Easiest reactions found, calculated (electronic energies, gas phase; products apart; closed-shell steps only)

reaction, barrier, reaction energy (eV)
C1=CC(Cc2ccccc2)C=CN1 -> C=C1C=CC=C[C@@H]1[C@H]1C=CC=CN1 | 1.88 ± 0.04 | 1.30 ± 0.04
C1=CC(Cc2ccccc2)C=CN1 -> C1=NC[C@@H]2[C@H]1[C@@H]2Cc1ccccc1 | 3.11 ± 0.04 | 0.48 ± 0.04
CC(=O)C1C=CNC=C1 -> CC=O.c1ccncc1 | 2.88 ± 0.03 | -0.03 ± 0.03
CC(=O)C1C=CNC=C1 -> CC(O)=C1C=CNC=C1 | 2.96 ± 0.03 | 0.10 ± 0.03
CC(=O)C1C=CNC=C1 -> C/C([O-])=C1\C=C[NH+]=CC1 | 3.03 ± 0.09 | 0.70 ± 0.03
CC(=O)C1C=CNC=C1 -> CC(=O)[C@@H]1[C@@H]2C=NC[C@@H]21 | 3.17 ± 0.03 | 0.57 ± 0.03
CC(=O)C1C=CNC=C1 -> C1=CCNC=C1.C=C=O | 3.41 ± 0.03 | 1.44 ± 0.03
CC(=O)C1C=CNC=C1 -> CC1(O)C2C=CN1C=C2 | 3.89 ± 0.03 | 1.53 ± 0.03
C1=CC(C2CCC2)C=CN1 -> C1=C[C@@H]([C@H]2C=CNCC2)C1 | 2.97 ± 0.09 | 0.44 ± 0.03
C1=CC(C2CCC2)C=CN1 -> C1=C[C@@H]2C[C@H](N1)[C@H]1CC[C@H]12 | 3.06 ± 0.09 | -0.44 ± 0.03
C1=CC(C2CCC2)C=CN1 -> C1=NC[C@@H]2[C@H]1[C@@H]2C1CCC1 | 3.12 ± 0.03 | 0.48 ± 0.03
C1=CC(C2CCC2)C=CN1 -> C1CCC1.c1ccncc1 | 3.55 ± 0.03 | -0.21 ± 0.03